Lowest calculated barriers found (gas phase, electronic energies; machine-learned potential, ±0.8 kcal/mol)

From CC(=O)[C@@]1(C)BCO[C@H](C)O1
* CC(=O)C1(C)[BH2-]COC(C)=[O+]1, reaction energy 7 kcal/mol, barrier 28 kcal/mol  (hydrogen shift)
* CC1=[O+][BH-](/C(C)=C(/C)O)CO1, reaction energy -27 kcal/mol, barrier 56 kcal/mol
* C=C([BH-]1COC(C)[OH+]1)C(C)=O, reaction energy 0 kcal/mol, barrier 66 kcal/mol
* C=COCBC(C)(O)C(C)=O, reaction energy 20 kcal/mol, barrier 73 kcal/mol